Lowest calculated barriers found (gas phase, no zero-point energy; relative to separate molecules; machine-learned potential, ±3 kJ/mol)

**CSC1=NNC(C)O1**
→ C/C=[NH+]\N=C(/[O-])SC: ΔE -10 kJ/mol, barrier 76 kJ/mol  (ring opening)
→ CC1NN(C)C(=S)O1: ΔE -23 kJ/mol, barrier 277 kJ/mol  ([1,3] shift of a group)
→ C/C=N/NC(=O)SC: ΔE -42 kJ/mol, barrier 279 kJ/mol
→ C/C=N\NC(=O)SC: ΔE -35 kJ/mol, barrier 313 kJ/mol

* * *

**CC=C=CS/C=C/C**
→ C/C=C1/[CH-][S+]=CC1C: ΔE -9 kJ/mol, barrier 133 kJ/mol  (ring closure (ring of 5))
→ C=C[CH-]/[S+]=C\C=C/C: ΔE 52 kJ/mol, barrier 231 kJ/mol  ([1,6] hydrogen shift)
→ C/C=C1/SC=CC1C: ΔE -142 kJ/mol, barrier 401 kJ/mol

* * *

**N=C(Cl)C=C=O.S=c1cc[nH]s1**
→ N=C(Cl)CC(=O)[s+]1nccc1[S-]: ΔE 21 kJ/mol, barrier 114 kJ/mol  (addition)
→ N=C(Cl)[C@H]1C(=O)SC2=C[C@H]1NS2: ΔE 99 kJ/mol, barrier 157 kJ/mol  ([4+2] cycloaddition)
→ O=C1[C@H]2[C@@H]3C(=S)SN[C@@H]3N[C@@]12Cl: ΔE 51 kJ/mol, barrier 241 kJ/mol
→ O=C1[C@H]2[C@H]3NSC(=S)[C@H]3N[C@@]12Cl: ΔE 58 kJ/mol, barrier 247 kJ/mol
→ O=C1[C@H]2[C@]3(C=CNS3)SN[C@@]12Cl: ΔE 129 kJ/mol, barrier 256 kJ/mol